Lowest calculated barriers found (gas phase, electronic energies; reactants and products apart; machine-learned potential)

Reactions of NBC1=CC1.O=C(Cl)CC12N=S1O2
→ NBC1=C[S+](/N=C(\[O-])CC(=O)Cl)C1: ΔE = -234 ± 4 kJ/mol; Ea = 61 ± 4 kJ/mol
→ NB[C@H]1C[C@@H]1O/C(Cl)=C\C12N=S1O2: ΔE = -92 ± 4 kJ/mol; Ea = 111 ± 4 kJ/mol  (addition)
→ C=CC(Cl)(BN)C(=O)CC12N=S1O2: ΔE = -190 ± 4 kJ/mol; Ea = 114 ± 4 kJ/mol
→ NB(OC(Cl)CC12N=S1O2)C1=CC1: ΔE = -176 ± 4 kJ/mol; Ea = 121 ± 4 kJ/mol  (addition)

* * *

Reactions of C[C@H](O)[C@@H]1CN1C=S
→ C[C@H](O)[C@@H]1CN=CS1: ΔE = -121 ± 2 kJ/mol; Ea = 164 ± 2 kJ/mol  ([1,3] shift of a group)
→ C=C(/N=C\S)C(C)O: ΔE = -36 ± 2 kJ/mol; Ea = 187 ± 9 kJ/mol
→ CC(O)/C=C\N=C/S: ΔE = -38 ± 2 kJ/mol; Ea = 191 ± 9 kJ/mol
→ C/C(O)=C\C/N=C\S: ΔE = -35 ± 2 kJ/mol; Ea = 227 ± 3 kJ/mol

* * *

Reactions of COC1(C=S)CC1
→ CCC(=C=S)OC: ΔE = -5 ± 2 kJ/mol; Ea = 187 ± 9 kJ/mol
→ C=O.SC=C1CC1: ΔE = +98 ± 2 kJ/mol; Ea = 224 ± 2 kJ/mol  (loss of formaldehyde)
→ C/C=C(\C=S)OC: ΔE = -40 ± 2 kJ/mol; Ea = 237 ± 9 kJ/mol
→ C=[O+]/C(=C/[S-])CC: ΔE = +100 ± 9 kJ/mol; Ea = 259 ± 9 kJ/mol
→ CO[C@]12C[C@@H]1[C@@H]2S: ΔE = +103 ± 2 kJ/mol; Ea = 270 ± 2 kJ/mol
→ COSC=C1CC1: ΔE = +93 ± 2 kJ/mol; Ea = 316 ± 2 kJ/mol  ([1,3] shift of a group)
→ SC1COC12CC2: ΔE = +18 ± 2 kJ/mol; Ea = 317 ± 2 kJ/mol

* * *

Reactions of N/C(=C(\O)S)C1(N)CCCS1
→ N/C(CCCS)=C(\N)C(O)=S: ΔE = -35 ± 3 kJ/mol; Ea = 52 ± 3 kJ/mol
→ NC(=C=S)C1(N)CCCS1.O: ΔE = +78 ± 3 kJ/mol; Ea = 172 ± 3 kJ/mol  (loss of water)
→ N[C@H](C(O)=S)[C@]1(N)CCCS1: ΔE = -60 ± 3 kJ/mol; Ea = 208 ± 3 kJ/mol  ([1,3] hydrogen shift)
→ NC(=C=O)C1(N)CCCS1.S: ΔE = +84 ± 3 kJ/mol; Ea = 218 ± 3 kJ/mol  (loss of hydrogen sulfide)